Calculated barriers (gas phase, no zero-point energy; relative to separate molecules; machine-learned potential)

{"reactant": "C1=CCC=C1.N#CO", "reactions_kcal_mol": [{"product": "O=C=NC1C=CCC1", "barrier": 11.3, "error": 0.6, "type": "addition"}, {"product": "O=C=NC1CC=CC1", "barrier": 18.0, "error": 0.6, "type": "addition"}, {"product": "OC1=N[C@@H]2C=C[C@H]1C2", "barrier": 22.9, "error": 0.6, "type": "[4+2] cycloaddition"}, {"product": "N=C(O)C1C=CC=C1", "barrier": 30.7, "error": 0.6, "type": "addition"}]}

{"reactant": "C#CCC#N.C1=CCC=C1", "reactions_kcal_mol": [{"product": "N#CCC1=C[C@@H]2C=C[C@H]1C2", "barrier": 19.6, "error": 0.7, "type": "[4+2] cycloaddition"}, {"product": "C#CCC1=N[C@@H]2C=C[C@H]1C2", "barrier": 25.9, "error": 0.7, "type": "[4+2] cycloaddition"}, {"product": "C=C(CC#N)C1C=CC=C1", "barrier": 33.4, "error": 0.7, "type": "addition"}, {"product": "C#CC=C=NC1C=CCC1", "barrier": 34.2, "error": 0.7, "type": "addition"}, {"product": "C#CC=C=NC1CC=CC1", "barrier": 41.1, "error": 0.7, "type": "addition"}, {"product": "C#C[C@@H](C#N)[C@@H]1C=CCC1", "barrier": 41.6, "error": 2.1, "type": "addition"}]}

{"reactant": "C1=CCC=C1.N#CCC(=O)O", "reactions_kcal_mol": [{"product": "O=C(O)CC1=N[C@@H]2C=C[C@H]1C2", "barrier": 24.3, "error": 0.8, "type": "[4+2] cycloaddition"}, {"product": "N#CC[C@@]1(O)O[C@H]2C=C[C@@H]1C2", "barrier": 29.1, "error": 0.8, "type": "[4+2] cycloaddition"}, {"product": "N#CC[C@@]1(O)O[C@@H]2C=C[C@H]1C2", "barrier": 29.7, "error": 0.8, "type": "[4+2] cycloaddition"}, {"product": "O=C(O)C=C=NC1C=CCC1", "barrier": 33.3, "error": 0.8, "type": "addition"}, {"product": "N=C(CC(=O)O)C1C=CC=C1", "barrier": 34.1, "error": 0.8, "type": "addition"}, {"product": "N#CCC(=O)OC1C=CCC1", "barrier": 36.2, "error": 0.8, "type": "addition"}, {"product": "N#C[C@@H](C(=O)O)[C@@H]1C=CCC1", "barrier": 40.3, "error": 0.8, "type": "addition"}, {"product": "N#C[C@@H](C(=O)O)[C@H]1C=CCC1", "barrier": 41.9, "error": 0.8, "type": "addition"}, {"product": "N#CCC(=O)OC1CC=CC1", "barrier": 49.1, "error": 0.8, "type": "addition"}, {"product": "N#CCC(=O)[C@@H]1C=CC[C@@H]1O", "barrier": 55.3, "error": 0.8}, {"product": "N=C(CC(=O)O)C1=CC=CC1", "barrier": 87.8, "error": 0.8, "type": "addition"}]}

{"reactant": "C1=CCC=C1.C=C(C)C#N", "reactions_kcal_mol": [{"product": "C[C@@]1(C#N)C[C@@H]2C=C[C@H]1C2", "barrier": 17.1, "error": 0.7, "type": "[4+2] cycloaddition"}, {"product": "C=C(C)C1=N[C@@H]2C=C[C@H]1C2", "barrier": 26.3, "error": 0.7, "type": "[4+2] cycloaddition"}, {"product": "CC(C#N)CC1C=CC=C1", "barrier": 32.5, "error": 0.7, "type": "addition"}, {"product": "C=C(C#N)CC1C=CCC1", "barrier": 34.6, "error": 0.7, "type": "addition"}, {"product": "CC1=C=N[C@@H]2CC=C[C@@H]2C1", "barrier": 40.6, "error": 2.1, "type": "[4+2] cycloaddition"}, {"product": "C=C(C)/C=N/C1C=CC=C1", "barrier": 48.4, "error": 0.8, "type": "addition"}]}

{"reactant": "C=[N+]=[N-].CS(=O)C#N", "reactions_kcal_mol": [{"product": "CS(=O)C1=NN=NC1", "barrier": 5.8, "error": 0.6, "type": "[3+2] cycloaddition"}, {"product": "CS(=O)C1=NCN=N1", "barrier": 15.0, "error": 0.6, "type": "[3+2] cycloaddition"}, {"product": "C=NN=S(C)(=O)C#N", "barrier": 27.7, "error": 0.6, "type": "addition"}, {"product": "C=[N+]=NC(=[N-])S(C)=O", "barrier": 33.1, "error": 0.6, "type": "addition"}, {"product": "C#[N+][N-]C(=N)S(C)=O", "barrier": 33.1, "error": 0.7, "type": "addition"}, {"product": "C=O.CSC#N.N#N", "barrier": 38.3, "error": 0.6, "type": "loss of formaldehyde"}, {"product": "C[S+](C#N)C/N=N\\[O-]", "barrier": 41.5, "error": 0.6}]}

{"reactant": "C=[N+]=[N-].N#CC(N)=O", "reactions_kcal_mol": [{"product": "NC(=O)C1=NN=NC1", "barrier": 8.4, "error": 0.6, "type": "[3+2] cycloaddition"}, {"product": "NC(=O)C1=NCN=N1", "barrier": 18.3, "error": 0.6, "type": "[3+2] cycloaddition"}, {"product": "N#CC1(N)CN=NO1", "barrier": 21.7, "error": 0.6, "type": "[3+2] cycloaddition"}, {"product": "N#CC1(N)N=NCO1", "barrier": 28.0, "error": 0.6, "type": "[3+2] cycloaddition"}, {"product": "C=NN1OC1(N)C#N", "barrier": 42.0, "error": 0.6, "type": "[2+1] cycloaddition"}]}

{"reactant": "C#N.C=[N+]=[N-]", "reactions_kcal_mol": [{"product": "C1=NN=NC1", "barrier": 17.5, "error": 0.4, "type": "[3+2] cycloaddition"}, {"product": "C1=NCN=N1", "barrier": 21.5, "error": 0.4, "type": "[3+2] cycloaddition"}, {"product": "C/N=N\\C#N", "barrier": 28.6, "error": 0.4, "type": "addition"}, {"product": "C1=NC1.N#N", "barrier": 31.1, "error": 0.4}, {"product": "C#[N+]/N=C\\[NH-]", "barrier": 39.3, "error": 0.4, "type": "addition"}, {"product": "C#[N+][N-]C=N", "barrier": 39.4, "error": 0.4, "type": "addition"}, {"product": "C#[N+][N-]N=C", "barrier": 53.1, "error": 0.3, "type": "addition"}]}

{"reactant": "C=[N+]=[N-].N#CCCl", "reactions_kcal_mol": [{"product": "ClCC1=NN=NC1", "barrier": 17.8, "error": 0.5, "type": "[3+2] cycloaddition"}, {"product": "ClCC1=NCN=N1", "barrier": 19.4, "error": 0.5, "type": "[3+2] cycloaddition"}, {"product": "C=[N+]=NC(=[N-])CCl", "barrier": 35.5, "error": 0.6, "type": "addition"}, {"product": "C=NNC(Cl)C#N", "barrier": 51.8, "error": 0.5, "type": "addition"}]}